Isomers by computed energy, eV (gas phase, electronic energies; best shapes found; machine-learned potential)

C=NN(C)C(C)(S)C(C)=N < C=NN(C)C(C)([S-])C(C)=[NH2+] < C=N[NH+](C)C(C)([S-])C(C)=N < C/N=[N+](\C)C(C)([S-])C(C)=N
0.00, 0.52 ± 0.03, 0.82 ± 0.03, 0.95 ± 0.03

---

C=NC/C(=C(\C)Cl)C(C)(C)C < C=C(Cl)C1(C(C)(C)C)CNC1 < C=C(Cl)C1(C(C)(C)C)CN1C < C=[NH+][CH-]/C(=C(\C)Cl)C(C)(C)C
0.00, 0.11 ± 0.03, 0.36 ± 0.03, 0.94 ± 0.03

---

C=C(C)C(SS)=C(C)C < C=C(C)C(=S=S)C(C)C < C=C(C)C1S(=S)C1(C)C < CC(C)=C1S(=S)C1(C)C
0.00, 0.15 ± 0.03, 0.44 ± 0.03, 0.66 ± 0.03

---

C=C1CCCC1=O < O=C1CC12CCC2 < C#CC1(O)CCC1 < C=C1OC12CCC2
0.00, 2.08 ± 0.01, 2.12 ± 0.01, 2.27 ± 0.01

---

ClC1CCCCS1 < ClCC1CCCS1 < ClSC1CCCC1 < CCCCC(=S)Cl < S=CCCCCCl < C=CCCC(S)Cl
0.00, 0.05 ± 0.02, 0.30 ± 0.02, 0.64 ± 0.02, 0.87 ± 0.02, 0.98 ± 0.02

---

CC(F)(Br)CF < FCC(F)CBr < FCC(Br)CF
0.00, 0.14 ± 0.02, 0.19 ± 0.02